Calculated relative energies of isomers, kcal/mol (gas phase, electronic energies; best shapes found)

C=CNSC(C)=O < CC1OCC=NS1 < C=CS/N=C\CO < C=COC/C=N\S
0.0, 6.7 ± 0.5, 21.2 ± 0.5, 26.7 ± 0.5

---

OC(=[OH+])Cc1ccco1 < O=C(O)CC1=[O+]C=CC1 < O=C([OH2+])Cc1ccco1 < OC(O)/C=C1\C=CC=[O+]1
0.0, 5.6 ± 0.4, 19.9 ± 0.4, 22.1 ± 0.4

---

C=C1S[C@@H](F)[C@@H](C=N)[C@@H]1C < C#CSC(F)/C(=C/N)CC < C#CS[C@@H](F)[C@@H](C=N)CC < N=C[C@H]1CCC[C]S[C@H]1F
0.0, 38.3 ± 0.7, 39.4 ± 0.7, 53.2 ± 0.7

---

C=C(C)B(N)/N=C/C < CC1=NCC(C)B1N < C=C(C)B(N)C(C)=N < CC1=NC(C)(C)B1N < C=C1CC(C)(N)B1N < C=C(C)[B-](C)(N)C#[NH+]
0.0, 2.4 ± 0.6, 13.5 ± 0.6, 22.4 ± 0.6, 29.8 ± 0.6, 46.9 ± 0.6

---

N#CP1C=C(S)CC1 < N#CP1CCC(=S)C1 < S=C1CP2#CNC1C2 < C=C1CCP=C=NS1 < N#C[P+]1=CCC([S-])C1
0.0, 0.1 ± 0.6, 45.0 ± 0.6, 45.7 ± 0.6, 54.3 ± 2.1

---

C=C1SC(CCCF)=C1O < CC(=S)C(O)=C=CCCF < C=C1SC1(O)/C=C\CCF < C=C(S)C(O)=C=CCCF < CC(=[SH+])C([O-])=C=CCCF
0.0, 3.4 ± 0.7, 7.7 ± 0.7, 13.1 ± 0.7, 39.4 ± 2.1

---

C=N/N=C/C#N < C=N/N=C\C#N < N#CC1CN=N1
0.0, 0.8 ± 0.4, 10.6 ± 0.4

---

NC/C=[O+]\[BH-]1CP1 < BC/P=C(\O)CN < NCC(O)P1BC1
0.0, 0.6 ± 0.5, 6.1 ± 0.5

---

C=C/C(F)=C/C(C)=S < C=C/C(F)=C\C(C)=S < C=C1C(F)=CC1(C)S < C=C=C(F)/C=C(/C)S < C#C/C(F)=C/C(C)S < CC(=S)C1C(C)=C1F
0.0, 2.9 ± 0.6, 16.2 ± 0.6, 22.8 ± 0.6, 24.9 ± 0.6, 38.1 ± 0.6

---

C/C=C(/SN)C(=O)CC < CCC1=C(SN)CCO1 < CCC(=O)C1(SN)CC1
0.0, 0.3 ± 0.6, 4.0 ± 0.6